Computed reactions and their energies (electronic energies, gas phase; relative to separate molecules; closed-shell steps only; from a machine-learned potential, ±0.8 kcal/mol)

reaction, reaction energy (kcal/mol)
C=C(C)C(N)=O.OC1CON1S >> C/C(CC1(O)CON1S)=C(\N)O  -7